Isomers, calculated energies in kcal/mol (gas phase, electronic energies; best shapes found; ±0.7 kcal/mol)

isomer,energy
C=C(C#N)/C=C\CC(C)=O,0.0
CC(=O)/C=C/[C@@H]1C[C@H]1C#N,4.8
C/C(O)=C/[C@@H]1[C@@H]2C[C@]12C#N,32.1